Computed activation energies (gas phase, no zero-point energy; closed-shell steps only; machine-learned potential)

product, barrier (kcal/mol)

**CO/C(C=N)=C\Cl**
C=[O+][C-](C=N)CCl	61 ± 1
C#N.CO/C=C\Cl	106 ± 2